Calculated reactions, lowest barriers found (electronic energies, gas phase; reactants and products apart; closed-shell steps only; machine-learned potential)

Reactions of C#N.CC#CCBr
  C=C=C(C=N)CBr   activation energy 32.7 ± 0.5 kcal/mol   reaction energy -10.5 ± 0.5 kcal/mol  (addition)
  CC(=C=CBr)C=N   activation energy 33.9 ± 0.5 kcal/mol   reaction energy -11.3 ± 0.5 kcal/mol  (addition)
  C=C=C(CBr)N=C   activation energy 42.4 ± 0.5 kcal/mol   reaction energy -1.6 ± 0.5 kcal/mol  (addition)
  C=NC(C)=C=CBr   activation energy 42.9 ± 0.5 kcal/mol   reaction energy -1.6 ± 0.5 kcal/mol  (addition)

Reactions of C=CC1=C=CCNO1
  C#CC(=O)C=C.C=N   activation energy 14.8 ± 0.6 kcal/mol   reaction energy -27.3 ± 0.6 kcal/mol  (retro-[4+2] cycloaddition)
  C1=C2CC=C2ONC1   activation energy 24.8 ± 0.6 kcal/mol   reaction energy -19.9 ± 0.6 kcal/mol  (ring closure (ring of 4))

Reactions of C=CO.CCBr
  Br.C[C@@H]1C[C@H]1O   activation energy 44.6 ± 0.5 kcal/mol   reaction energy 7.1 ± 0.5 kcal/mol
  Br.CCCC=O   activation energy 59.7 ± 0.4 kcal/mol   reaction energy -11.2 ± 0.5 kcal/mol
  CC(O)CCBr   activation energy 90.3 ± 0.5 kcal/mol   reaction energy -23.5 ± 0.4 kcal/mol  (addition)
  CC(Br)CCO   activation energy 95.6 ± 0.5 kcal/mol   reaction energy -22.3 ± 0.4 kcal/mol  (addition)

Reactions of C=CO[C@@]1(C)CC[C@@H](F)[C@H]1N
  C=CO.CC1=CC[C@@H](F)[C@H]1N   activation energy 61.7 ± 0.8 kcal/mol   reaction energy 13.2 ± 0.8 kcal/mol
  C=CO[C@@]1(C)CC=C[C@H]1N.F   activation energy 65.1 ± 0.8 kcal/mol   reaction energy 13.5 ± 0.8 kcal/mol  (loss of hydrogen fluoride)
  C=C1CC[C@@H](F)[C@H]1N.C=CO   activation energy 67.7 ± 0.8 kcal/mol   reaction energy 16.3 ± 0.8 kcal/mol
  C[C@H]1N[C@@H]2[C@H](F)CC[C@]2(C)O1   activation energy 74.3 ± 0.8 kcal/mol   reaction energy -20.2 ± 0.8 kcal/mol
  C[C@]1(CC=O)CC[C@@H](F)[C@H]1N   activation energy 79.0 ± 2.1 kcal/mol   reaction energy -15.2 ± 0.8 kcal/mol  ([1,3] shift of a group)
  C=CO[C@@H](C)CC[C@@H](F)C=N   activation energy 102.2 ± 0.8 kcal/mol   reaction energy 13.6 ± 0.8 kcal/mol

Reactions of C=C=C1COC1=C=S
  C1#CCSC#COC1   activation energy 31.7 ± 0.6 kcal/mol   reaction energy 16.5 ± 0.6 kcal/mol  ([3,3] sigmatropic shift)
  C#CC1=C(C=S)OC1   activation energy 48.7 ± 0.6 kcal/mol   reaction energy -11.4 ± 0.6 kcal/mol  ([1,5] hydrogen shift)

Reactions of C=N/C=C(\Cl)CC(=C)C
  C=C(C)CC1(Cl)C=NC1   activation energy 48.9 ± 0.6 kcal/mol   reaction energy 5.6 ± 0.6 kcal/mol  (ring closure (ring of 4))
  C=N[C@@H]1C[C@@]2(C)C[C@@]12Cl   activation energy 63.9 ± 2.1 kcal/mol   reaction energy 12.4 ± 0.6 kcal/mol
  C=NC=C=CC(=C)C.Cl   activation energy 74.8 ± 0.7 kcal/mol   reaction energy 27.9 ± 0.6 kcal/mol  (loss of hydrogen chloride)
  C=N[C@@H]1C=C(C)C[C@H]1Cl   activation energy 76.3 ± 2.1 kcal/mol   reaction energy -17.3 ± 0.6 kcal/mol

Reactions of CC1CN1C(=O)C#N
  C=CC/N=C(\O)C#N   activation energy 34.3 ± 0.6 kcal/mol   reaction energy 0.1 ± 0.6 kcal/mol
  C=C(C)/N=C(\O)C#N   activation energy 56.1 ± 0.6 kcal/mol   reaction energy -7.6 ± 0.6 kcal/mol
  CC(C#N)CN=C=O   activation energy 57.1 ± 0.6 kcal/mol   reaction energy -30.7 ± 0.6 kcal/mol
  CC(CC#N)N=C=O   activation energy 62.6 ± 2.1 kcal/mol   reaction energy -32.9 ± 0.6 kcal/mol
  CC1=NC1.N#CC=O   activation energy 88.1 ± 0.6 kcal/mol   reaction energy 40.6 ± 0.6 kcal/mol

Reactions of C=CC(=C)OC.CN(C)CBr
  C/C=C(\CC(Br)N(C)C)OC   activation energy 55.1 ± 2.1 kcal/mol   reaction energy -23.2 ± 0.8 kcal/mol  (addition)